Calculated reactions, lowest barriers found (electronic energies, gas phase; products apart; machine-learned potential)

**C=C1N[C@H](C)N=C(C)[C@@]1(F)Cl**
→ C=C1NC(C)=NC(C)=C1F.Cl: reaction energy -6 ± 1 kcal/mol; barrier 41 ± 1 kcal/mol  (loss of hydrogen chloride)
→ C=C/N=C(/C)C(F)(Cl)C(C)=N: reaction energy 16 ± 1 kcal/mol; barrier 58 ± 1 kcal/mol
→ CC1=N[C@@H](C)N=C(C)[C@]1(F)Cl: reaction energy -10 ± 1 kcal/mol; barrier 62 ± 1 kcal/mol  ([1,3] hydrogen shift)
→ C=C1N[C@@H](C)NC(=C)[C@]1(F)Cl: reaction energy 8 ± 1 kcal/mol; barrier 71 ± 1 kcal/mol  ([1,3] hydrogen shift)
→ C=C1[N-][C@H](C)[NH+]=C(C)[C@@]1(F)Cl: reaction energy 42 ± 1 kcal/mol; barrier 71 ± 1 kcal/mol  (hydrogen shift)
→ C/C=N/C(C)=C(/F)Cl.C=C=N: reaction energy 48 ± 1 kcal/mol; barrier 72 ± 1 kcal/mol  (retro-[4+2] cycloaddition)
→ C=C(/N=C/C)C(F)(Cl)C(C)=N: reaction energy 13 ± 1 kcal/mol; barrier 82 ± 2 kcal/mol
→ C.C=C1N=CN=C(C)C1(F)Cl: reaction energy 13 ± 1 kcal/mol; barrier 98 ± 1 kcal/mol  (loss of methane)